Computed activation energies (gas phase, no zero-point energy; relative to separate molecules; machine-learned potential, ±4 kJ/mol)

reaction, barrier (kJ/mol)
CC(O)C=C=N.Cl[C@@H]1[C@@H](Br)[C@H]1Br>>C[C@@H](O)CC(=N)[C@]1(Cl)[C@H](Br)[C@@H]1Br,224
CC(O)C=C=N.Cl[C@@H]1[C@@H](Br)[C@H]1Br>>C[C@@H](O)CC(=N)[C@]1(Br)[C@H](Cl)[C@H]1Br,246